[1,3] shift of a group, calculated barrier and reaction energy (gas phase, electronic energies; closed-shell steps only; from a machine-learned potential)

barrier, reaction energy in kcal/mol
CBC(CC)C(C)=S>>CBS/C(C)=C\CC  3 ± 1  -19 ± 1
C[C@]12C=C[C@@]1(CBr)C2>>C[C@]12C[C@H]1C=C2CBr  29 ± 1  -1 ± 1
C/C=C/C(C)(Br)CCC>>CCC/C(C)=C/C(C)Br  38 ± 1  0 ± 1
S=C(Cl)C1(Br)CC1>>ClC1=C(Br)CCS1  43 ± 2  -21 ± 1
CSSC#C/C(Br)=C(/C)Cl>>CSC(=C=S)/C(Br)=C(/C)Cl  49 ± 2  -8 ± 1
CS(=O)/C=C(\[O-])CC#N>>C=C=N/C([O-])=C/S(C)=O  51 ± 1  28 ± 1
C1=COCCSC1>>C=CC1OCCS1  56 ± 2  -1 ± 1
NC=C=CCO>>C=C/C(O)=C/N  65 ± 1  -23 ± 1